Calculated reactions, lowest barriers found (gas phase, no zero-point energy; products apart; closed-shell steps only; ±0.6 kcal/mol)

reactant: CCOC/C=N/C
product: C=CNC.CC=O
reaction energy: 5.5 kcal/mol
barrier: 52.8 kcal/mol

reactant: CCOC/C=N/C
product: CCO/C=C/NC
reaction energy: 3.5 kcal/mol
barrier: 66.9 kcal/mol

reactant: CCOC/C=N/C
product: C/N=C/CO.C=C
reaction energy: 15.2 kcal/mol
barrier: 71.1 kcal/mol

reactant: CCOC/C=N/C
product: CNC1CCOC1
reaction energy: -9.0 kcal/mol
barrier: 87.4 kcal/mol

reactant: CCOC/C=N/C
product: C=N/C=C/OCC.[H][H]
reaction energy: 31.1 kcal/mol
barrier: 87.4 kcal/mol

reactant: CCOC/C=N/C
product: C=CN=C.CCO
reaction energy: 15.7 kcal/mol
barrier: 89.7 kcal/mol

reactant: CN1C[C@]2(CN2)[C@@H]1C#CCl
product: C=NCC1(C=C=CCl)CN1
reaction energy: -19.9 kcal/mol
barrier: 35.3 kcal/mol

reactant: CN1C[C@]2(CN2)[C@@H]1C#CCl
product: CN(C=C=CCl)CC1=NC1
reaction energy: -6.3 kcal/mol
barrier: 59.8 kcal/mol

reactant: CN1C[C@]2(CN2)[C@@H]1C#CCl
product: C/N=C1/CN(C)C1C#CCl
reaction energy: -11.5 kcal/mol
barrier: 62.0 kcal/mol

reactant: CN1C[C@]2(CN2)[C@@H]1C#CCl
product: CN1CC(CN)=C1C#CCl
reaction energy: -12.0 kcal/mol
barrier: 72.8 kcal/mol

reactant: CN1C[C@]2(CN2)[C@@H]1C#CCl
product: CN(CC#CCl)CC1=NC1
reaction energy: 3.5 kcal/mol
barrier: 88.7 kcal/mol

reactant: CN1C[C@]2(CN2)[C@@H]1C#CCl
product: CN(C)C(C#CCl)C1=NC1
reaction energy: 5.3 kcal/mol
barrier: 92.5 kcal/mol

reactant: CCC1(F)CN=C1F
product: C=N/C(F)=C(/F)CC
reaction energy: 0.8 kcal/mol
barrier: 39.1 kcal/mol

reactant: CCC1(F)CN=C1F
product: C=N/C(F)=C(\F)CC
reaction energy: 2.9 kcal/mol
barrier: 47.0 kcal/mol

reactant: CCC1(F)CN=C1F
product: C/C=C1/CN=C1F.F
reaction energy: 12.6 kcal/mol
barrier: 65.4 kcal/mol

reactant: CCC1(F)CN=C1F
product: C=C.FC1=C(F)NC1
reaction energy: 47.9 kcal/mol
barrier: 67.1 kcal/mol

reactant: CCC(C)CC(Cl)=C(C)C
product: C=C(Cl)C(C)C.C=CCC
reaction energy: 27.1 kcal/mol
barrier: 61.1 kcal/mol

reactant: CCC(C)CC(Cl)=C(C)C
product: C/C=C\C.C=C(Cl)C(C)C
reaction energy: 25.6 kcal/mol
barrier: 61.3 kcal/mol

reactant: CCC(C)CC(Cl)=C(C)C
product: C=CCC(Cl)=C(C)C.CC
reaction energy: 25.3 kcal/mol
barrier: 115.8 kcal/mol